Calculated reaction path (electronic energies, gas phase; machine-learned potential, ±0.3 kcal/mol)

CC([SiH3])Cl → CC[SiH2]Cl

11
reactant, positions in Å
C -0.860 -1.025 0.415
C 0.506 -0.412 0.164
Cl 1.350 -0.137 1.737
Si 0.446 1.254 -0.711
H -1.489 -0.347 0.991
H -0.773 -1.962 0.963
H -1.351 -1.224 -0.538
H 1.140 -1.108 -0.381
H -0.236 1.080 -2.011
H -0.323 2.189 0.128
H 1.811 1.759 -0.932

11
transition state, 50.7 kcal/mol above the reactant
C -0.031 -0.993 1.212
C -0.425 -0.402 -0.083
Cl 1.471 -0.649 -1.781
Si 0.236 1.094 -0.823
H 0.223 -2.040 1.041
H 0.813 -0.484 1.668
H -0.886 -0.993 1.891
H -1.287 -0.862 -0.565
H -0.956 1.590 0.145
H -0.275 1.616 -2.092
H 1.367 1.769 -0.178

11
product, -39.2 kcal/mol relative to the reactant
C -0.072 -0.815 1.219
C -0.712 0.022 0.109
Cl 1.657 -0.702 -1.907
Si 0.516 0.781 -1.057
H 0.485 -1.653 0.801
H 0.621 -0.221 1.814
H -0.826 -1.217 1.893
H -1.411 -0.582 -0.473
H -1.297 0.841 0.537
H -0.151 1.506 -2.152
H 1.440 1.684 -0.349

Bond lengths, start to saddle to product (Å; atoms in order): C2-Cl3 1.80, 2.56, 3.19; Si4-H9 1.48, 1.61, 2.42; C2-H9 2.74, 2.07, 1.09; Cl3-Si4 2.96, 2.34, 2.06